[1,4] hydrogen shift, calculated (gas phase, electronic energies; closed-shell steps only)

(reaction energy; kcal/mol)
C=C1CNNC1=O>>CC1=C([O-])[NH+]=NC1  19.8 ± 0.5
CNC(/C=N/N)=C(O)O>>C[NH2+]C(/C=N/N)=C(\[O-])O  3.5 ± 0.6
CN=C=C(Br)N(C)N>>C/N=C/[C-](Br)[N+](C)=N  -4.2 ± 0.6
NC1(F)C[SiH2]C=C1F>>[NH3+]C1(F)C[SiH]=C[C-]1F  57.6 ± 0.6
C=C(CC1NN1C)OP>>C/C(CC1NN1C)=[O+]\[PH-]  25.1 ± 0.6
CCC1=NCNS1>>CCC1=S=NCN1  31.5 ± 0.5
C/C=C1\CCCN1C>>CCC1=[N+](C)[CH-]CC1  32.7 ± 0.6
CC#CN(S)COC>>CC=C=[N+]([S-])COC  3.2 ± 0.6
CN=C=C=C(C)C=O>>C=[N+]=C=C/C(C)=C/[O-]  5.6 ± 0.6
C=C(N)C1=NCCC1>>CC(=[NH2+])C1=CCC[N-]1  40.9 ± 2.1